[1,3] hydrogen shift: 6 computed examples (gas phase, no zero-point energy; closed-shell steps only; from a machine-learned potential, ±3 kJ/mol)

(barrier, reaction energy; kJ/mol)
C=C(NOC)C(C)CO | CO/N=C(/C)C(C)CO | 225 | -55
CP1CNC(P)=CC1(C)C | CP1C[NH2+]C(=P)[CH-]C1(C)C | 236 | 169
C=C(C)NC(C)CN | CC(C)=NC(C)CN | 271 | -13
C/C=C(C)/N=N/C(C)C | C/C=C(\C)NN=C(C)C | 292 | -2
CCC1NCNCC1=O | CCC1NCNC=C1O | 294 | 36
CC1N=C(N)NCO1 | CC1NC(N)=NCO1 | 354 | -2